Computed barriers and reaction energies (gas phase, no zero-point energy; products apart; machine-learned potential, ±3 kJ/mol)

C[S:1](=O)(OCB(O)[OH:3])=[O:2] → C[S:1]1(=O)([OH:2])OCB(O)[O:3]1 (rearrangement): broken O3–H4; formed S1–O3, O2–H4; Ea = 196 kJ/mol   reaction energy 193 kJ/mol

O=S(OCB(O)O)([CH3:1])=[O:2] → O=S(OCB(O)O)(=[CH2:1])[OH:2] ([1,3] hydrogen shift): broken C1–H3; formed O2–H3; Ea = 304 kJ/mol   reaction energy 220 kJ/mol

CS(=O)(=O)O[CH2:1][B:2](O)[OH:3] → CS(=O)(=O)O[CH3:1].O[B:2]=[O:3] (fragmentation): broken C1–B2, O3–H4; formed C1–H4; Ea = 327 kJ/mol   reaction energy 119 kJ/mol